Calculated start, saddle point and product (gas phase, no zero-point energy; ±0.03 eV)

CC(C)=CC(C)C(Cl)Cl → CC(C)=C/C(C)=C\Cl.Cl (loss of hydrogen chloride)

Start (Å)
C 2.13 0.48 -0.09
C 0.77 1.06 -0.32
C 0.77 2.45 -0.88
C -0.38 0.43 -0.08
C -0.57 -0.95 0.48
C -1.64 -0.91 1.58
C -0.99 -1.90 -0.64
Cl 0.25 -2.01 -1.90
Cl -1.32 -3.54 -0.03
H 2.73 1.14 0.55
H 2.11 -0.51 0.37
H 2.66 0.39 -1.04
H 1.29 2.46 -1.85
H 1.31 3.13 -0.23
H -0.24 2.83 -1.03
H -1.30 0.95 -0.31
H 0.36 -1.34 0.90
H -2.60 -0.59 1.16
H -1.35 -0.19 2.34
H -1.78 -1.88 2.05
H -1.90 -1.57 -1.13

Saddle point (Å), 2.43 eV above the start
C 2.00 0.09 -0.15
C 0.83 1.02 -0.35
C 1.19 2.41 -0.78
C -0.45 0.68 -0.17
C -0.98 -0.65 0.26
C -2.12 -0.61 1.27
C -1.05 -1.72 -0.67
Cl -0.25 -1.72 -2.13
Cl 0.46 -3.16 1.00
H 2.69 0.53 0.58
H 1.72 -0.90 0.19
H 2.55 -0.01 -1.08
H 1.75 2.38 -1.72
H 1.84 2.88 -0.04
H 0.31 3.03 -0.92
H -1.21 1.44 -0.32
H -0.16 -1.34 0.79
H -2.99 -0.12 0.85
H -1.80 -0.06 2.15
H -2.39 -1.62 1.58
H -1.62 -2.61 -0.46

Product (Å), 0.44 eV from the start
C 1.85 0.14 -0.37
C 0.70 1.09 -0.46
C 1.08 2.51 -0.76
C -0.58 0.75 -0.29
C -1.14 -0.58 0.00
C -2.03 -0.67 1.21
C -0.98 -1.67 -0.77
Cl -0.09 -1.71 -2.25
Cl 0.74 -2.87 2.25
H 2.62 0.55 0.29
H 1.56 -0.84 -0.00
H 2.31 0.00 -1.35
H 1.62 2.57 -1.70
H 1.74 2.90 0.02
H 0.20 3.15 -0.83
H -1.32 1.54 -0.31
H 0.26 -2.29 1.21
H -2.84 0.06 1.13
H -1.47 -0.44 2.11
H -2.46 -1.66 1.32
H -1.45 -2.61 -0.54

Changing bonds at start, saddle and product (Å; atoms numbered as listed): C5–H17 1.09, 1.20, 2.52; C7–Cl9 1.78, 2.67, 3.68; Cl9–H17 2.92, 1.93, 1.28